Calculated reaction energies (gas phase, no zero-point energy; reactants and products apart; closed-shell steps only; machine-learned potential, ±0.6 kcal/mol)

CP(C)[C:1](CC(F)F)([OH:2])[NH2:3] → CP(C)[C:1](CC(F)F)=[O:2].[NH3:3] (loss of ammonia): broken C1–N3, O2–H4; formed N3–H4; energy change 7 kcal/mol

CP(C)[C:1](CC(F)F)([OH:2])[NH2:3] → CP(C)[C:1](CC(F)F)=[NH:3].[OH2:2] (loss of water): broken C1–O2, N3–H4; formed O2–H4; energy change 11 kcal/mol

CP(C)[C:1](N)([OH:2])[CH2:3]C(F)F → CP(C)/[C:1](N)=[CH:3]/C(F)F.[OH2:2] (loss of water): broken C1–O2, C3–H4; formed O2–H4; energy change 13 kcal/mol

C[P:3](C)[C:1](N)(CC(F)F)[OH:2] → C[PH:3]C.N[C:1](CC(F)F)=[O:2] (fragmentation): broken C1–P3, O2–H4; formed P3–H4; energy change 0 kcal/mol

CP(C)[C:1](N)([OH:2])[CH2:3]C(F)F → CP(C)[C:1](N)=[O:2].FC(F)[CH3:3] (fragmentation): broken C1–C3, O2–H4; formed C3–H4; energy change -4 kcal/mol

CP(C)C(N)(O)[CH2:1][CH:2](F)[F:3] → CP(C)C(N)(O)/[CH:1]=[CH:2]/F.[FH:3] (loss of hydrogen fluoride): broken C1–H4, C2–F3; formed F3–H4; energy change 21 kcal/mol


C=NCN(C(C=N)=[CH2:2])[OH:1] → C=NC/[N+](=C(\C=N)[CH3:2])[O-:1] ([1,4] hydrogen shift): broken O1–H3; formed C2–H3; energy change -5 kcal/mol

N=CC([N:3](O)[CH2:2]N=[CH2:1])=[CH2:4] → N=C/C(=[N:3]\O)[CH2:4][CH2:1]N=[CH2:2] ([3,3] sigmatropic shift): broken C2–N3; formed C1–C4; energy change -15 kcal/mol

N=CC([N:3](C[N:2]=[CH2:1])[OH:4])=[CH2:5] → N=CC1=[N:3]C[N:2]([OH:4])[CH2:1][CH2:5]1 (rearrangement): broken N3–O4; formed C1–C5, N2–O4; energy change -26 kcal/mol

C=N[CH2:1][N:2](C(=C)C=N)[OH:3] → C=N/[CH:1]=[N:2]\C(=C)C=N.[OH2:3] (loss of water): broken C1–H4, N2–O3; formed O3–H4; energy change -27 kcal/mol


ClC1=CCC[CH:3]([C:2]#[CH:1])C1=[O:4] → ClC1=CCC[c:3]2c1[o:4][cH:1][cH:2]2 (rearrangement): broken C3–H5; formed C1–O4, C2–H5; energy change -28 kcal/mol

ClC1=CCC[CH:2](C#[CH:1])[C:3]1=[O:4] → ClC1=CCC[C:2]2=C=[CH:1][O:4][CH:3]12 (rearrangement): broken C2–H5; formed C1–O4, C3–H5; energy change 39 kcal/mol

C#C[CH:1]1[CH2:2][CH2:3]C=C(Cl)[C:4]1=O → C#C[CH:1]=[CH2:2].O=[C:4]=C(Cl)C=[CH2:3] (retro-[4+2] cycloaddition): broken C1–C4, C2–C3; energy change 54 kcal/mol

C#CC1C[CH2:1]C=[C:2](Cl)C1=O → C#C[C@@H]1C[CH:1]=C[C@H:2](Cl)C1=O (rearrangement): broken C1–H3; formed C2–H3; energy change 6 kcal/mol

O=C1C([C:2]#[CH:1])C[CH2:3]C=[C:4]1Cl → O=C1[C@H]2C[CH:3]=C[C@:4]1(Cl)[CH:1]=[CH:2]2 (rearrangement): broken C3–H5; formed C1–C4, C2–H5; energy change -21 kcal/mol


C=[C:3]=[C:4](C)ON.CP[CH:2]=C=[CH2:1] → C=[CH:3][C@:4](C)(ON)[C@H:2](C#[CH:1])PC (addition): broken C1–H5; formed C2–C4, H5–C3; energy change -34 kcal/mol

C=[C:1]=[CH:2]PC.C[C:4](=C=[CH2:3])ON → C=[CH:1][C@H:2](PC)[C@:4](C)(C#[CH:3])ON (addition): broken C3–H5; formed C1–H5, C2–C4; energy change -32 kcal/mol


NC[CH:1]1C=N[O:2]1 → NC/[CH:1]=C/N=[O:2] (ring opening): broken C1–O2; energy change 1 kcal/mol

NC[CH:1]1[CH:2]=[N:3][O:4]1 → NC[CH:1]=[O:4].[CH:2]#[N:3] (retro-[2+2] cycloaddition): broken C1–C2, N3–O4; energy change -36 kcal/mol

C1=[N:4]O[CH:3]1[CH2:2][NH2:1] → C1=[CH:3]O[NH:4]1.[NH:1]=[CH2:2] (fragmentation): broken N1–H5, C2–C3; formed N4–H5; energy change 39 kcal/mol

N[CH2:1][CH:2]1C=N[O:3]1 → N[CH:1]1[CH2:2]C=N[O:3]1 (rearrangement): broken C1–H4, C2–O3; formed C1–O3, C2–H4; energy change -30 kcal/mol

C(C1O[N:3]=[CH:2]1)[NH2:1] → C1[C@@H]2O[NH:3][C@@H:2]2[NH:1]1 (rearrangement): broken N1–H4; formed N1–C2, N3–H4; energy change 21 kcal/mol

NCC1O[N:2]=[CH:1]1 → NCC1O[NH:2][C:1]1 ([1,2] hydrogen shift): broken C1–H3; formed N2–H3; energy change 39 kcal/mol


CCO[CH2:1][S:2][CH2:3]C → CCO[CH3:1].C[CH:3]=[S:2] (fragmentation): broken C1–S2, C3–H4; formed C1–H4; energy change 24 kcal/mol

CCSC[O:3][CH2:2][CH3:1] → CCSC[OH:3].[CH2:1]=[CH2:2] (loss of ethylene): broken C1–H4, C2–O3; formed O3–H4; energy change 19 kcal/mol

CC[O:1][CH2:2][S:3][CH2:4]C → CC[O:1][CH2:4]C.[CH2:2]=[S:3] (fragmentation): broken O1–C2, S3–C4; formed O1–C4; energy change 27 kcal/mol

CCS[CH2:3][O:2][CH2:1]C → CCS[CH3:3].C[CH:1]=[O:2] (loss of acetaldehyde): broken C1–H4, O2–C3; formed C3–H4; energy change 5 kcal/mol